Isomers by computed energy, kcal/mol (gas phase, no zero-point energy; best shapes found; machine-learned potential, ±0.4 kcal/mol)

isomer,energy
CC/C(C)=C(/OC)C(C)=O,0.0
C/C=C(C)/C(OC)=C(\C)O,7.4
C=C(O)/C(OC)=C(/C)CC,12.6
C=C(O)[C@@]1(OC)[C@H](C)[C@@H]1C,18.5